[1,2] hydrogen shift, calculated (gas phase, no zero-point energy; closed-shell steps only; from a machine-learned potential)

reaction energy in eV
- C/[NH+]=C\[BH-](C)Cl → CNCB(C)Cl: -0.67 ± 0.02
- N#CB1CO1 → N#C[BH-]1C=[O+]1: 0.94 ± 0.02
- C=C1N=C(CNS)CS1 → C=C1[N-]C(CNS)C=[S+]1: 2.26 ± 0.09
- CC(C)(F)c1csoc1=N → CC(C)(F)C1[C]SOC1=N: 1.71 ± 0.03
- OB1C=CCO1 → O[B-]1=CCC=[O+]1: 2.33 ± 0.02
- ClC1BNN=C=C1 → ClC1=[BH-]N[N+]#CC1: 0.55 ± 0.02
- C=C1CB(C#N)SC1[PH]#[N+][O-] → C=C1CB(C#N)SC1/P=[NH+]/[O-]: -0.40 ± 0.09
- O=C(Cl)C1=[C-][N+](P)=C(F)C1 → O=C(Cl)C1=CC(F)N(P)[C]1: -0.33 ± 0.03
- NC#C/N=C/C1CCS1 → N=C[C]/N=C\C1CCS1: 0.34 ± 0.03
- C/C=N\CC(C)(C)C(C)C → C[C]NCC(C)(C)C(C)C: 1.39 ± 0.03